Calculated reactions, lowest barriers found (gas phase, electronic energies; products apart; closed-shell steps only)

CNC(C)(C)C(C)(N)N

| product | reaction energy (kJ/mol) | barrier (kJ/mol) | kind |
|---|---|---|---|
| C[NH+](C)C(C)(C)[C-](N)N | +311 ± 3 | 432 ± 3 | [1,3] shift of a group |

CCOC=C=C(O)CN

| product | reaction energy (kJ/mol) | barrier (kJ/mol) | kind |
|---|---|---|---|
| C#CC(=O)CN.CCO | +49 ± 3 | 182 ± 3 | loss of ethanol |
| C=C.NC/C(O)=C\C=O | -47 ± 3 | 197 ± 3 | loss of ethylene |
| C=C.NC/C(O)=C/C=O | -64 ± 3 | 210 ± 3 | loss of ethylene |
| C#CC(O)CN.CC=O | +51 ± 3 | 220 ± 3 | loss of acetaldehyde |
| C=N.CCOCC#CO | +165 ± 3 | 264 ± 3 |  |
| CC/C(C=O)=C(\O)CN | -160 ± 3 | 270 ± 3 | [1,3] shift of a group |
| CCOC=C=C=O.CN | +40 ± 3 | 413 ± 3 | loss of methylamine |

CC(=O)C1C=C[NH+]=C1[SiH3]

| product | reaction energy (kJ/mol) | barrier (kJ/mol) | kind |
|---|---|---|---|
| CC(=[OH+])C1C=CNC1=[SiH2] | +155 ± 3 | 158 ± 3 | [1,5] hydrogen shift |
| C[C@]12O[C@@H]3C=[NH+][C@@]1([SiH3])[C@@H]32 | +177 ± 3 | 193 ± 3 |  |
| CC(=[OH+])C1C=CN=C1[SiH3] | +117 ± 3 | 219 ± 3 | [1,5] hydrogen shift |
| C=C1O[C@H]2C[NH+]=C([SiH3])[C@@H]12 | +95 ± 3 | 354 ± 4 |  |

O=c1on2nc1OC2

| product | reaction energy (kJ/mol) | barrier (kJ/mol) | kind |
|---|---|---|---|
| O=C=O.[C]1N=NCO1 | -357 ± 2 | 9 ± 9 | retro-[3+2] cycloaddition |

COC(Cl)(C=N)C(C)=S

| product | reaction energy (kJ/mol) | barrier (kJ/mol) | kind |
|---|---|---|---|
| COC(=C=N)C(C)=S.Cl | +93 ± 3 | 198 ± 3 | loss of hydrogen chloride |
| C/C(S)=C(\Cl)C=N.C=O | +36 ± 3 | 205 ± 3 | loss of formaldehyde |
| C/C(S)=C(/Cl)C=N.C=O | +37 ± 3 | 205 ± 3 | loss of formaldehyde |
| C=O.CC(=S)/C(Cl)=C/N | +5 ± 3 | 226 ± 3 | loss of formaldehyde |
| C=O.CC(=S)/C(Cl)=C\N | -2 ± 3 | 235 ± 3 | loss of formaldehyde |
| C=C(S)C(Cl)(C=N)OC | +26 ± 3 | 268 ± 3 | [1,3] hydrogen shift |
| CC(=S)C(=O)C=N.CCl | +13 ± 3 | 286 ± 3 | loss of chloromethane |
| CC(=S)C(Cl)=C=N.CO | +90 ± 3 | 335 ± 3 | loss of methanol |

CCC(=C=O)C1CCN1

| product | reaction energy (kJ/mol) | barrier (kJ/mol) | kind |
|---|---|---|---|
| CC/C(C=O)=C/CC=N | -70 ± 3 | 196 ± 3 |  |
| C1=NCC1.CCC#CO | +209 ± 3 | 209 ± 3 |  |
| C1=NCC1.CCC=C=O | +85 ± 3 | 258 ± 3 |  |
| CCC(=C=O)CCC=N | -59 ± 3 | 262 ± 9 |  |
| C=C.CCC(=C=O)C=N | +28 ± 3 | 265 ± 9 | retro-[2+2] cycloaddition |
| C=CC(=C=O)CC.C=N | +44 ± 3 | 300 ± 3 | retro-[2+2] cycloaddition |

C[C@]1(/C=C\N)CC(=O)[C@H]1CCl

| product | reaction energy (kJ/mol) | barrier (kJ/mol) | kind |
|---|---|---|---|
| C=C=O.CC(/C=C\N)=C/CCl | +96 ± 3 | 165 ± 3 | retro-[2+2] cycloaddition |
| CC(=O)C(CCl)/C(C)=C/C=N | -28 ± 3 | 173 ± 3 |  |
| C=C(O)C(CCl)C(C)=C=CN | +83 ± 3 | 193 ± 3 |  |
| C/C(=C\C=N)CC(=O)CCCl | -23 ± 3 | 201 ± 3 |  |
| C.N=C/C=C1\CC(=O)C1CCl | +84 ± 3 | 300 ± 3 | loss of methane |

CC[BH-](CN)[O+]1N[Si]1(C)CO

| product | reaction energy (kJ/mol) | barrier (kJ/mol) | kind |
|---|---|---|---|
| CCB(CN)ON[SiH](C)CO | -115 ± 3 | 60 ± 3 |  |

C=C=C(F)C1(C)OCO1

| product | reaction energy (kJ/mol) | barrier (kJ/mol) | kind |
|---|---|---|---|
| C=C=C(F)C(C)=O.C=O | -11 ± 3 | 164 ± 3 | retro-[2+2] cycloaddition |

C/C=C1\CSCSC1=C=O

| product | reaction energy (kJ/mol) | barrier (kJ/mol) | kind |
|---|---|---|---|
| C=C(CC)C(=C=O)SC=S | +34 ± 3 | 205 ± 3 |  |
| C=CC(=C)C(=C=O)SCS | +66 ± 3 | 249 ± 3 |  |
| CC#CCSCSC#CO | +258 ± 3 | 354 ± 3 |  |

FC1=C=NNCO1

| product | reaction energy (kJ/mol) | barrier (kJ/mol) | kind |
|---|---|---|---|
| C=N.N#CC(=O)F | -251 ± 2 | 36 ± 2 | retro-[4+2] cycloaddition |

C=C1CS[C@](S)([C@@H](C)O)C1

| product | reaction energy (kJ/mol) | barrier (kJ/mol) | kind |
|---|---|---|---|
| C=C(CS)CC(=S)C(C)O | +59 ± 3 | 164 ± 3 |  |
| C=C(C)CSC(=S)C(C)O | +26 ± 3 | 179 ± 3 |  |
| C[C@H]1O[C@]2(C)CS[C@@]1(S)C2 | -41 ± 3 | 249 ± 3 |  |
| C=CC1(S)CC(=C)CS1.O | +76 ± 3 | 309 ± 3 | loss of water |